Calculated reaction energies (gas phase, no zero-point energy; relative to separate molecules; products apart, ions in contact; closed-shell steps only; ±0.6 kcal/mol)

Reactions of C=CCC(C)Cl.C=CN(C)C

| product | reaction energy (kcal/mol) |
|---|---|
| C[C@@H](C/C=C\[C@H](C)Cl)N(C)C | -18.7 |
| C[C@H](Cl)/C=C/C[C@@H](C)N(C)C | -19.5 |
| CN(C)[C@H]1CCCC[C@H](Cl)C1 | -33.1 |
| C=C(CCCC(C)Cl)N(C)C | -25.9 |


Reactions of C=CN(C)C.CC(=O)C(C)Cl

| product | reaction energy (kcal/mol) |
|---|---|
| C/C(Cl)=C(/C)OC(C)N(C)C | -5.3 |
| CC(=O)C(C)CC=[N+](C)C.[Cl-] | -11.5 |
| CC(=O)C[C@H]([C@@H](C)Cl)N(C)C | -19.8 |


Reactions of C#CCCCl.C=CN(C)C

| product | reaction energy (kcal/mol) |
|---|---|
| C#CC[C@H](Cl)[C@H](C)N(C)C | -20.1 |


Reactions of C=CC(C)Cl.CC(=O)O

| product | reaction energy (kcal/mol) |
|---|---|
| C/C=C/COC(C)=O.Cl | 3.8 |
| CC(=O)O[C@H](C)[C@@H](C)Cl | -18.3 |
| CC(=O)OCCC(C)Cl | -16.4 |
| C[C@H](Cl)[C@@H]1CO[C@]1(C)O | 8.0 |


Reactions of CC(=O)O.CC(F)Cl

| product | reaction energy (kcal/mol) |
|---|---|
| CC(=O)OC(C)F.Cl | -1.4 |


Reactions of CC(=O)O.CC([SiH3])Cl

| product | reaction energy (kcal/mol) |
|---|---|
| C[C@H](O)O[SiH2][C@H](C)Cl | -27.4 |
| C[C@@H](Cl)[SiH2]O[C@H](C)O | -25.7 |
| CC(=O)O[SiH2]C(C)Cl.[H][H] | -18.2 |
| CC(Cl)[SiH2]O.CC=O | -16.3 |


Reactions of C#CCC(C)Cl.CC(=O)O

| product | reaction energy (kcal/mol) |
|---|---|
| C=C(CC(C)Cl)OC(C)=O | -26.5 |
| CC(=O)O/C=C/CC(C)Cl | -26.0 |
| CC(Cl)C=C=CC(C)(O)O | 1.5 |


Reactions of CC(=O)O.CCCl

| product | reaction energy (kcal/mol) |
|---|---|
| CCOC(C)(O)Cl | 8.9 |
| CC(=O)C(C)Cl.O | 10.2 |
| CC(O)(O)CCCl | 1.1 |